Calculated reactions, lowest barriers found (gas phase, no zero-point energy; reactants and products apart; closed-shell steps only; machine-learned potential)

C=C1SC(=O)CC1BC
* CBC1CC(=O)CC1=S, ΔE 5.4 ± 0.6 kcal/mol; Ea = 48.4 ± 0.6 kcal/mol
* C=C(S)C(BC)C=C=O, ΔE 31.9 ± 0.6 kcal/mol; Ea = 63.4 ± 0.6 kcal/mol
* C=C1S[C@@]2(O)CB[C@@H]1C2, ΔE 7.5 ± 0.7 kcal/mol; Ea = 84.8 ± 0.7 kcal/mol

C=C(C)C(N)N=C=CCl
* C/C(=C\N)CC(Cl)C#N, ΔE -33.7 ± 0.6 kcal/mol; Ea = 13.7 ± 0.6 kcal/mol
* C/C(=C/N)CC(Cl)C#N, ΔE -34.0 ± 0.6 kcal/mol; Ea = 15.8 ± 0.7 kcal/mol
* C=C(C)C=N.N#CCCl, ΔE -11.7 ± 0.6 kcal/mol; Ea = 18.7 ± 0.7 kcal/mol
* C#CC.N/C=N/C=C/Cl, ΔE 13.7 ± 0.6 kcal/mol; Ea = 60.1 ± 0.6 kcal/mol

C/N=C(/N)Cc1ccc(OC)cc1
* CNC(=N)Cc1ccc(OC)cc1, ΔE -2.8 ± 0.9 kcal/mol; Ea = 44.7 ± 0.9 kcal/mol

CC1(C)CN=C(N)SC1
* CC1(C)CNC(=N)SC1, ΔE 2.7 ± 0.6 kcal/mol; Ea = 45.6 ± 0.6 kcal/mol
* C=C(C)C.C=NC(N)=S, ΔE 35.2 ± 0.6 kcal/mol; Ea = 51.5 ± 0.7 kcal/mol
* CC(C)(CS)CN=C=N, ΔE 19.7 ± 0.6 kcal/mol; Ea = 58.3 ± 0.7 kcal/mol

CN/C(=C(/N)C=O)C(C)N
* C/N=C(/C(N)=C\O)C(C)N, ΔE 7.6 ± 0.7 kcal/mol; Ea = 9.0 ± 0.7 kcal/mol
* C/C=C(\NC)C(=N)C=O.N, ΔE 16.1 ± 0.7 kcal/mol; Ea = 43.4 ± 0.7 kcal/mol
* CO/C=C(/N)C(=N)C(C)N, ΔE 13.3 ± 0.7 kcal/mol; Ea = 78.5 ± 0.7 kcal/mol

C/N=C(\CSC)C(C)C
* C=C(NC)C(C)C.C=S, ΔE 28.1 ± 0.6 kcal/mol; Ea = 45.8 ± 0.6 kcal/mol
* CNC(CSC)=C(C)C, ΔE 5.5 ± 0.6 kcal/mol; Ea = 69.4 ± 0.6 kcal/mol
* CN=C=C(C)C.CSC, ΔE 30.6 ± 0.6 kcal/mol; Ea = 94.8 ± 0.6 kcal/mol

NS[C@@H]1C[C@H](S)CC(=O)C1=O
* O=C1[C@H]2C[C@H](S)C[C@]1(O)NS2, ΔE -0.7 ± 0.8 kcal/mol; Ea = 43.9 ± 0.8 kcal/mol
* C=C(O)C(=O)C(CC=S)SN, ΔE 16.8 ± 0.8 kcal/mol; Ea = 44.6 ± 0.8 kcal/mol
* NS[C@@H]1C[C@H]2CC(=O)[C@]1(O)S2, ΔE -10.1 ± 0.8 kcal/mol; Ea = 61.4 ± 2.1 kcal/mol
* C[C@@H]1C[C@@H](SN)C(=O)C(=O)S1, ΔE -4.7 ± 0.8 kcal/mol; Ea = 84.0 ± 0.8 kcal/mol
* CC(=O)C(=O)C(CC=S)SN, ΔE 11.4 ± 0.8 kcal/mol; Ea = 85.7 ± 0.8 kcal/mol
* CC(SN)C(=O)C(=O)CC=S, ΔE 13.0 ± 0.8 kcal/mol; Ea = 104.8 ± 0.8 kcal/mol

C[C@@H](N)O[C@@]1(F)CO1
* C[C]N.O=C(F)CO, ΔE 24.1 ± 0.6 kcal/mol; Ea = 33.7 ± 0.6 kcal/mol
* CC=N.OC1(F)CO1, ΔE 16.9 ± 0.6 kcal/mol; Ea = 39.5 ± 0.6 kcal/mol
* CC(N)OC(=O)CF, ΔE -30.4 ± 0.6 kcal/mol; Ea = 60.8 ± 0.6 kcal/mol

C1O[C@@H]2N[C@@H]2S1.C=CC1(C)CP1
* C[C@@]1(CCN2[C@@H]3SCO[C@@H]32)CP1, ΔE -19.5 ± 0.8 kcal/mol; Ea = 59.3 ± 0.8 kcal/mol

NC[C@@H](Br)[Si@H](O)Cl
* C=CBr.N[SiH](O)Cl, ΔE 2.0 ± 0.5 kcal/mol; Ea = 44.8 ± 0.5 kcal/mol
* C=C(Br)[SiH](O)Cl.N, ΔE 15.6 ± 0.5 kcal/mol; Ea = 55.9 ± 0.5 kcal/mol
* O[Si@@]1(Cl)NC[C@H]1Br.[H][H], ΔE 11.6 ± 0.5 kcal/mol; Ea = 61.7 ± 0.5 kcal/mol
* NCC[Br+][SiH]([O-])Cl, ΔE 30.2 ± 0.5 kcal/mol; Ea = 76.0 ± 0.5 kcal/mol
* C=N.O[SiH](Cl)CBr, ΔE 23.4 ± 0.5 kcal/mol; Ea = 102.0 ± 0.5 kcal/mol

C/C=C(/O)CN(C)SC
* C/C=C(/O)CNC.C=S, ΔE 20.4 ± 0.6 kcal/mol; Ea = 52.5 ± 0.6 kcal/mol
* CCC(=O)CN(C)SC, ΔE -10.3 ± 0.6 kcal/mol; Ea = 60.6 ± 0.6 kcal/mol
* CC#CCN(C)SC.O, ΔE 28.0 ± 0.6 kcal/mol; Ea = 81.1 ± 0.6 kcal/mol

C/N=C(/C)c1ccc(F)cc1
* C=N/C(C)=C1/C=CC(F)=CC1, ΔE 31.3 ± 0.8 kcal/mol; Ea = 51.2 ± 0.8 kcal/mol
* C=[NH+][C-](C)c1ccc(F)cc1, ΔE 26.2 ± 0.8 kcal/mol; Ea = 71.7 ± 0.8 kcal/mol
* C=N[C@@]1(C)C2=CC=C(F)C[C@H]21, ΔE 62.8 ± 0.8 kcal/mol; Ea = 87.5 ± 0.8 kcal/mol